Isomers by computed energy, kcal/mol (electronic energies, gas phase; best shapes found; machine-learned potential, ±0.6 kcal/mol)

| isomer | energy |
|---|---|
| CN/C=C(/C)CNC | 0.0 |
| C=C(CNC)CNC | 6.4 |
| CNCC1(NC)CC1 | 11.5 |

| isomer | energy |
|---|---|
| CC(C)[C@@H]1C=C[C@@H](N)C1 | 0.0 |
| CC(C)[C@H]1C[C@@H]2N[C@@H]2C1 | 8.6 |
| CC(C)C(C)/C=C\C=N | 9.9 |
| C=CC(CC=N)C(C)C | 13.8 |
| CC(C)[C@@H]1C[C@H]2[C@@H](N)[C@H]21 | 27.6 |

| isomer | energy |
|---|---|
| BrC[C@@H]1[C@H]2C[Si@@H]12 | 0.0 |
| Br/C=C/C1C[SiH2]1 | 6.3 |
| [SiH2]=C/C=C\CBr | 10.2 |

| isomer | energy |
|---|---|
| CSC1=NC(CC#N)C1 | 0.0 |
| C=C/N=C(/SC)C1=NC1 | 39.0 |
| CSC1(C2=NC2)CC=N1 | 49.8 |

| isomer | energy |
|---|---|
| CBCC(C)CCC | 0.0 |
| BCC(CC)CCC | 12.1 |
| BCCC(C)CCC | 13.0 |

| isomer | energy |
|---|---|
| C/C=C1/C(=S)COC1CC | 0.0 |
| C=C/C(CCC)=C(\S)C=O | 1.8 |
| C/C=C(\CCC)C(=S)C=O | 2.7 |
| CCC/C(CC)=C1\SC1=O | 7.6 |

| isomer | energy |
|---|---|
| CCCC(C)PC=O | 0.0 |
| CC[C@@H](C=O)[C@H](C)P | 1.3 |
| CC[C@@H]1[C@H](C)P[C@H]1O | 4.7 |

| isomer | energy |
|---|---|
| COC/C(O)=C(/C)F | 0.0 |
| C=C(F)C(CO)OC | 3.7 |
| CO/C(CO)=C(\C)F | 4.2 |
| CO[C@@]1([C@@H](C)F)CO1 | 10.0 |

| isomer | energy |
|---|---|
| BrC1=C2SBCC2=CC1 | 0.0 |
| BrC1=CCC2=C1SBC2 | 1.4 |
| BrC1=C2SBCC2C=C1 | 4.8 |

| isomer | energy |
|---|---|
| CO[C@@]1(O)C=N[C@H](C)NN1C | 0.0 |
| C=N/C(O)=C\N(OC)C(C)N | 33.2 |
| CON1C=C(O)N(C)NC1C | 36.4 |